Isomers, calculated energies in kcal/mol (gas phase, electronic energies; best shapes found; machine-learned potential)

| isomer | energy |
|---|---|
| C/N=C/C(=O)C(C)SCN | 0.0 |
| CC1CN(C)NCSC1=O | 6.4 ± 0.7 |
| CC1SCNN(C)CC1=O | 9.2 ± 0.7 |
| C=NN(C)CC(=O)C(C)S | 22.9 ± 0.7 |
| C=NNCSC(C)C(=C)O | 27.6 ± 0.7 |

---

| isomer | energy |
|---|---|
| C[C@H]1C[C@@H](CN)SN1 | 0.0 |
| CC(/C=C/CN)NS | 21.3 ± 0.6 |
| C[C@H](NS)[C@H]1C[C@@H]1N | 27.9 ± 0.6 |

---

| isomer | energy |
|---|---|
| C=C(O)C(=C)C(C)=O | 0.0 |
| C=C(O)C1=C(O)CC1 | 13.0 ± 0.3 |
| C=C(O)C(=C)C(=C)O | 13.6 ± 0.3 |

---

| isomer | energy |
|---|---|
| CCC(Br)=C=C(C=O)OC | 0.0 |
| CCC(=C=C(Br)OC)C=O | 3.2 ± 0.7 |
| CCC#CC(Br)(C=O)OC | 4.6 ± 0.7 |
| CC=C=C1[C@H](O)[C@]1(Br)OC | 30.3 ± 0.7 |
| CCC1=C=C(Br)C(OC)O1 | 30.5 ± 0.7 |

---

| isomer | energy |
|---|---|
| NC#C/C=C/CC(N)=O | 0.0 |
| C=C/C(C#CN)=C(\N)O | 12.6 ± 0.6 |
| C=C/C(C#CN)=C(/N)O | 14.7 ± 0.6 |
| N=C=CC1=CCC1(N)O | 17.2 ± 0.6 |
| NC#CC1=CCC1(N)O | 29.8 ± 0.6 |
| N=C=C=C1CCC1(N)O | 29.9 ± 0.6 |

---

| isomer | energy |
|---|---|
| CC(O)C(=N)C=N | 0.0 |
| C[C@H]1O[C@]1(N)C=N | 12.8 ± 0.5 |
| C=C[C@@]1(O)N[C@@H]1N | 19.6 ± 0.5 |
| C[C@@H](O)C1=N[C@@H]1N | 25.1 ± 0.5 |
| C[C@H]1O[C@@]12N[C@@H]2N | 38.3 ± 0.5 |